Calculated relative energies of isomers, kJ/mol (gas phase, no zero-point energy; best shapes found)

isomer,energy
CC(/C=C\C=O)S(C)=O,0
C=C(/C=C\CO)S(C)=O,60 ± 3
CC(=C=CCO)S(C)=O,89 ± 3
C/C(=C\C1CO1)S(C)=O,95 ± 3
[CH2-][S+](O)/C(C)=C/C1CO1,228 ± 3
C/C(=C\[C-]1CO1)[S+](C)O,233 ± 3
C[C-](C1C2OC21)[S+](C)O,344 ± 3

isomer,energy
CC(=O)C(C)CO,0
C=CC(C)(O)OC,81 ± 1
CO/C(C)=C/CO,100 ± 1
CO[C@H](C)[C@H]1CO1,162 ± 1

isomer,energy
CC[C@H]1OCN[C@@]1(C)CN,0
C=C(CN)NCOCCC,76 ± 3
CCCOCNC1(C)CN1,117 ± 3

isomer,energy
CC#CC(C)C(C)=O,0
CC#C/C=C(/C)OC,81 ± 1
C=C(C=C=CC)OC,92 ± 1

isomer,energy
C=C(C)c1ccco1,0
C=C(C)C=C=CC=O,122 ± 1
C=C(C)C#CCC=O,144 ± 1
CC1=C2OC=CC2C1,186 ± 1
C=C1CC12C=CCO2,198 ± 1
CC1=CC12C=CCO2,209 ± 1
CC1=C2C=CC(C1)O2,305 ± 1

isomer,energy
CC(=O)N/C=C/C=C/F,0
C\C(O)=N/C=C/C=C/F,47 ± 3
CC(=O)/N=C/C/C=C/F,49 ± 3
C=C(O)N/C=C/C=C/F,105 ± 3